Easiest reactions found, calculated (gas phase, no zero-point energy; products apart)

Reactant: O=C1N=C(C/C=C(\[SiH3])[S-])N=[S+]1
Product: O=c1snc2n1[S+]1[C-]([SiH3])C1C2
Barrier: 0.78 ± 0.09 eV
Reaction energy: -0.26 ± 0.09 eV

Reactant: O=C1N=C(C/C=C(\[SiH3])[S-])N=[S+]1
Product: O=C1N=C(C/C=C(\[SiH2-])S)N=[S+]1
Barrier: 1.14 ± 0.09 eV
Reaction energy: 0.39 ± 0.09 eV

* * *

Reactant: C=C(C=C=N)C1=CCC1
Product: C=CC(=C)C(=C)C=C=N
Barrier: 1.55 ± 0.03 eV
Reaction energy: -0.26 ± 0.03 eV

Reactant: C=C(C=C=N)C1=CCC1
Product: C/C(=C\C#N)C1=CCC1
Barrier: 1.68 ± 0.03 eV
Reaction energy: -1.24 ± 0.03 eV

Reactant: C=C(C=C=N)C1=CCC1
Product: C=C1[C@@H]2C(=N)[C@H]3CC[C@@]123
Barrier: 1.72 ± 0.03 eV
Reaction energy: 1.01 ± 0.03 eV

Reactant: C=C(C=C=N)C1=CCC1
Product: C=C(C1=CCC1)C1C=N1
Barrier: 2.72 ± 0.03 eV
Reaction energy: 0.85 ± 0.03 eV

Reactant: C=C(C=C=N)C1=CCC1
Product: C/C(C=C=N)=C1/[C@H]2C[C@@H]12
Barrier: 3.50 ± 0.03 eV
Reaction energy: 1.15 ± 0.03 eV

* * *

Reactant: C#CN(C)C(O)C(=C)N=C
Product: C=N[C@@]12C[C@@H]1[C]N(C)[C@H]2O
Barrier: 1.21 ± 0.03 eV
Reaction energy: -0.17 ± 0.03 eV

Reactant: C#CN(C)C(O)C(=C)N=C
Product: C#CN(C)C(O)C1=NCC1
Barrier: 1.74 ± 0.03 eV
Reaction energy: 0.02 ± 0.03 eV

Reactant: C#CN(C)C(O)C(=C)N=C
Product: C#CNC.C=NC(=C)C=O
Barrier: 1.92 ± 0.03 eV
Reaction energy: 0.60 ± 0.03 eV